Computed reactions, easiest found (electronic energies, gas phase; products apart; closed-shell steps only; machine-learned potential, ±2 kJ/mol)

# C[C@H]1C[C@@](F)(Cl)C1
- CC1C=C(F)C1.Cl: barrier 239 kJ/mol; ΔE 101 kJ/mol  (loss of hydrogen chloride)
- CC1C=C(Cl)C1.F: barrier 281 kJ/mol; ΔE 79 kJ/mol  (loss of hydrogen fluoride)
- C=CCC(C)(F)Cl: barrier 408 kJ/mol; ΔE -16 kJ/mol